[1,3] hydrogen shift, calculated (gas phase, no zero-point energy; closed-shell steps only; from a machine-learned potential)

(barrier, reaction energy; kcal/mol)
COCOCC(=O)OC | COCO/C=C(/O)OC | 79.9 ± 0.4 | 31.8 ± 0.4
CC(=O)C(C=O)/C=C\Br | CC(=O)C(/C=C\Br)=C\O | 58.1 ± 0.6 | -6.0 ± 0.6
C=C=C(NC)P(F)C(Cl)CC | C=C/C(=N/C)P(F)C(Cl)CC | 55.5 ± 0.8 | -10.2 ± 0.8
OCOC(O)=S | O=C(S)OCO | 33.2 ± 0.4 | -4.9 ± 0.4
O=CC(Cl)/C=C/C(F)F | O/C=C(Cl)\C=C\C(F)F | 70.0 ± 0.6 | 1.8 ± 0.6
C=CC(C=O)c1cccs1 | C=C/C(=C/O)c1cccs1 | 67.9 ± 0.7 | -1.8 ± 0.7